Calculated relative energies of isomers, kcal/mol (gas phase, electronic energies; best shapes found; machine-learned potential)

| isomer | energy |
|---|---|
| C/C=C1\N=C(C=S)CC1C | 0.0 |
| C=C/C(=N\C=C=S)C(C)C | 31.6 ± 2.1 |
| CC(C)C1=NC(=C=S)C1C | 34.1 ± 2.1 |
| C/C=C(\N=C=C=S)C(C)C | 42.7 ± 2.1 |
| C=C/C(=[NH+]/C#C[S-])C(C)C | 49.3 ± 2.1 |

---

| isomer | energy |
|---|---|
| C=C/C=C(\N)C#CC | 0.0 |
| CC#CC(=N)/C=C\C | 1.3 ± 0.6 |
| C=C=C=C(N)/C=C\C | 12.3 ± 0.6 |
| CC#CC(N)=C=CC | 18.2 ± 0.6 |
| C=C=C1C(=N)C1CC | 31.6 ± 0.6 |

---

| isomer | energy |
|---|---|
| C1=C[C@@H]2CCO[C@@H](C2)N1 | 0.0 |
| O[C@@H]1C[C@@H]2C=CN[C@H]1C2 | 0.5 ± 0.6 |
| C1=C[C@@H]2CCO[C@@H]2CN1 | 6.3 ± 0.7 |
| OCCC1C=CNC=C1 | 11.5 ± 0.6 |
| OCC[C@@H]1[C@@H]2C=NC[C@@H]21 | 23.1 ± 0.6 |

---

| isomer | energy |
|---|---|
| CCS/N=C(\Cl)CO | 0.0 |
| CCSN/C(Cl)=C/O | 10.9 ± 0.6 |
| CCSNC1(Cl)CO1 | 22.9 ± 0.6 |

---

| isomer | energy |
|---|---|
| CC(C)C[SiH](C)N | 0.0 |
| CC(C)CC[SiH2]N | 11.2 ± 0.5 |
| CC(C)C[SiH2]CN | 36.1 ± 0.5 |
| CC(C)C[SiH-]C[NH3+] | 88.1 ± 0.5 |

---

| isomer | energy |
|---|---|
| O=C1NC(F)=NCC1O | 0.0 |
| OC1=NC(F)=NCC1O | 13.5 ± 0.6 |
| OC1=C(O)NC(F)=NC1 | 22.0 ± 0.6 |
| C/N=C(/F)NC(=O)C=O | 22.9 ± 0.6 |
| N=C(F)/N=C\C(O)C=O | 37.5 ± 0.6 |
| N/C(F)=N\CC(O)=C=O | 42.0 ± 0.6 |
| O=C1NC(F)=[NH+]CC1[O-] | 47.3 ± 0.6 |